Isomers, calculated energies in kJ/mol (electronic energies, gas phase; best shapes found; machine-learned potential, ±2 kJ/mol)

| isomer | energy |
|---|---|
| C=CC1=C(P)C1Cl | 0 |
| C/C=C1\C(=P)C1Cl | 2 |
| C=CC1(Cl)C=C1P | 26 |
| PC1=CC/1=C\CCl | 46 |
| C/C=C1C(P)=C/1Cl | 56 |